Calculated reaction energies (gas phase, electronic energies; products apart; closed-shell steps only; from a machine-learned potential)

C=C[NH:1]C1=[CH:2]C=C=C1 → C=C/[N:1]=C1\C=C=C[CH2:2]1 ([1,3] hydrogen shift): broken N1–H3; formed C2–H3; energy change 0 ± 9 kJ/mol

C1=CC=C([NH:2]C=[CH2:1])C=1 → C1=CC=C(/[N:2]=C/[CH3:1])C=1 ([1,3] hydrogen shift): broken N2–H3; formed C1–H3; energy change 22 ± 9 kJ/mol

---

C=C(C)[C:1](C)([NH:2]C)[O:3]C → C=C(C)/[C:1](C)=[N:2]/C.C[OH:3] (loss of methanol): broken C1–O3, N2–H4; formed O3–H4; energy change 44 ± 3 kJ/mol

C=C(C)[C:1](OC)([CH3:2])[NH:3]C → C=C(C)[C:1](OC)=[CH2:2].C[NH2:3] (loss of methylamine): broken C1–N3, C2–H4; formed N3–H4; energy change 68 ± 3 kJ/mol

C=[C:1](C)[C:2](C)(OC)[NH:3]C → C=[CH:1]C.CO/[C:2](C)=[N:3]/C (loss of propene): broken C1–C2, N3–H4; formed C1–H4; energy change 37 ± 3 kJ/mol